Computed reactions, easiest found (gas phase, electronic energies; products apart)

product, barrier, reaction energy (kJ/mol)

Start: CSC1NBNCO1
CS[C]NBNCO	198 ± 2	120 ± 2
C=NBNC(O)SC	236 ± 3	73 ± 2
CS/C=N\[BH-]=[NH+]/CO	246 ± 2	42 ± 2
CS/C=[NH+]/[BH2-]NC=O	250 ± 2	62 ± 2
C[NH+]1BNCOC1[S-]	321 ± 3	112 ± 2

Start: C=C1C(=S)N1C(=C)[SiH]1OP1Br
C=C1CC([SiH]2OP2Br)=NC1=S	135 ± 3	-197 ± 3
C#CC(=S)/N=C(\C)[SiH]1OP1Br	163 ± 3	-44 ± 3
C=C1N=C([C]S)C[Si]12OP2Br	180 ± 4	-29 ± 3
C=C1N2C(C)=C2S[Si]12OP2Br	185 ± 3	-27 ± 3

Start: C/C(N)=C\C(C)(O)O
CC(=O)/C=C(\C)N.O	170 ± 2	3 ± 2
C=C(C)N.CC(=O)O	237 ± 2	-13 ± 2

Start: CC(C)C(S)(S)Cl
CC(C)C(=S)S.Cl	126 ± 2	13 ± 2
CC(C)[C-](S)[SH+]Cl	154 ± 2	113 ± 2
CC(C)C(=S)Cl.S	180 ± 2	44 ± 2
CC(C)=C(S)Cl.S	270 ± 9	62 ± 2
CCC.S=C(S)Cl	335 ± 2	58 ± 2

Start: C=C1[C@@H](SC)CNN[C@@H]1F
C=C1C=NNCC1SC.F	167 ± 3	6 ± 3

Start: C=C(OCC)C(C)(CC)OC
C=C.CCC(C)(OC)C(C)=O	227 ± 2	28 ± 2
C=C(CC)C(=C)OCC.CO	294 ± 2	65 ± 2
C=C(OCC)C(C)(C)COC	419 ± 2	2 ± 2

Start: CSN(N)/C(C)=C(\C#N)C=N
C=C(/C(C#N)=C\N)N(N)SC	101 ± 3	-10 ± 3
CSn1[nH]c(=N)c(C=N)c1C	197 ± 3	-54 ± 3

Start: CNBOCC(=O)CF
CN1BOCC1(O)CF	179 ± 3	-34 ± 3
CNB1OCC(CF)O1	193 ± 3	-177 ± 3
CNB(F)OCC(C)=O	275 ± 3	-237 ± 3
CNBOC/C(O)=C\F	287 ± 3	38 ± 3
CNBO/C=C(/O)CF	290 ± 3	34 ± 3
CF.CN1BOCC1=O	334 ± 3	-40 ± 3
CNBOCCC(=O)F	352 ± 3	-91 ± 3